Loss of propene, calculated (gas phase, no zero-point energy; products apart; closed-shell steps only)

barrier, reaction energy in kJ/mol
C/C=C/C(Br)(CCC)OC | C=CC.CC/C=C(\Br)OC | 267 ± 3 | 120 ± 3
CC(C)[C@@H]1C=C[C@H](C(F)(F)F)C=C1 | C=CC.FC(F)(F)C1C=CC=CC1 | 256 ± 4 | 104 ± 4
C=CC[C@@H]1C=C[C@H](C#N)C=C1 | C=CC.N#CC1C=C=CC=C1 | 333 ± 3 | 278 ± 3
CC(C)[C@@H]1C=C[C@@H](F)C=C1 | C=CC.FC1C=CC=CC1 | 236 ± 3 | 101 ± 3
C=CCC(C)(O)N=C | C=CC.C=NC(C)=O | 185 ± 2 | 36 ± 2
CCCN(C=N)C(F)C#CN | C=CC.NC#CC(F)/N=C/N | 273 ± 3 | 86 ± 3
C=C(C)[C@@H]1C=C[C@@H](F)C=C1 | C=CC.Fc1ccccc1 | 234 ± 3 | -41 ± 3
CC(C)[C@@H]1C=C[C@H](C=O)C=C1 | C=CC.O=CC1C=CC=CC1 | 257 ± 2 | 104 ± 2
C=CCC(O)(F)C=N | C=CC.N=CC(=O)F | 374 ± 2 | 47 ± 2
CCCC(N)C#CO | C=CC.NC=C=CO | 229 ± 2 | 54 ± 2
C=C(C)C1C=CCC=C1 | C=CC.c1ccccc1 | 232 ± 2 | -40 ± 2